Calculated reactions, lowest barriers found (gas phase, electronic energies; reactants and products apart; closed-shell steps only; from a machine-learned potential)

C=C1CC2OC(=S)SN1O2
* C=C(CC=O)[N+]#S1=C([O-])S1, barrier 96 ± 3 kJ/mol, energy change -43 ± 3 kJ/mol
* S=C1OC2CC(=NO2)CS1, barrier 119 ± 9 kJ/mol, energy change -2 ± 3 kJ/mol

COC(=O)C(C)CC=O
* COC1=C(C)CC(O)O1, barrier 226 ± 2 kJ/mol, energy change 91 ± 2 kJ/mol
* C=CC(=O)OC.C=CO, barrier 256 ± 2 kJ/mol, energy change 143 ± 2 kJ/mol
* COC(=O)C(C)/C=C/O, barrier 301 ± 2 kJ/mol, energy change 41 ± 2 kJ/mol
* C=O.CC(C=O)CC=O, barrier 344 ± 2 kJ/mol, energy change 151 ± 2 kJ/mol
* C=O.CC([C]O)CC=O, barrier 449 ± 2 kJ/mol, energy change 370 ± 2 kJ/mol

BC1=C(C)CC1.FC#CC(F)Cl
* CC1=C(B/C(F)=C/C(F)Cl)CC1, barrier 8 ± 4 kJ/mol, energy change -310 ± 4 kJ/mol
* B/C(=C(/F)C1=C(C)CC1)C(F)Cl, barrier 21 ± 4 kJ/mol, energy change -280 ± 4 kJ/mol
* CC1=C(B/C(=C\F)C(F)Cl)CC1, barrier 49 ± 4 kJ/mol, energy change -305 ± 4 kJ/mol
* B[C@]1(/C(=C/F)[C@@H](F)Cl)CC=C1C, barrier 124 ± 4 kJ/mol, energy change -218 ± 4 kJ/mol

C[C@@H]1[C@@H](C)N[C@H](N)O[C@H]1C
* C[C@H]([C@@H](C)NC=N)[C@H](C)O, barrier 200 ± 3 kJ/mol, energy change 30 ± 3 kJ/mol
* C[C@H]([C@@H](C)/N=C/N)[C@H](C)O, barrier 201 ± 3 kJ/mol, energy change 19 ± 3 kJ/mol
* C[C@H]([C@@H](C)N)[C@H](C)OC=N, barrier 237 ± 3 kJ/mol, energy change 43 ± 3 kJ/mol
* C[C@@H]1[C@@H](C)N=CO[C@H]1C.N, barrier 255 ± 3 kJ/mol, energy change 34 ± 3 kJ/mol
* C/C=C(\C)[C@@H](C)N[C@H](N)O, barrier 357 ± 3 kJ/mol, energy change 48 ± 3 kJ/mol

O=CCCCCCl
* C=CCCC=O.Cl, barrier 253 ± 2 kJ/mol, energy change 78 ± 2 kJ/mol
* C=CCCl.C=CO, barrier 255 ± 2 kJ/mol, energy change 140 ± 2 kJ/mol
* O/C=C/CCCCl, barrier 294 ± 2 kJ/mol, energy change 34 ± 2 kJ/mol
* C=CCCCl.C=O, barrier 321 ± 2 kJ/mol, energy change 132 ± 2 kJ/mol
* O[C@H]1CC[C@@H]1CCl, barrier 377 ± 2 kJ/mol, energy change 45 ± 2 kJ/mol

CC(=N)C12O[S+]1[C-]2C.FCOC(F)Br
* C/C(N)=C1\OS[C@]1(C)[C@H](F)O[C@H](F)Br, barrier 215 ± 4 kJ/mol, energy change -45 ± 4 kJ/mol
* C/C(N)=C1\OS[C@]1(C)[C@@H](F)O[C@@H](F)Br, barrier 220 ± 4 kJ/mol, energy change -57 ± 4 kJ/mol

C/C(=C(\N)P)N(C)O
* C/N=C(\C)C(N)=P.O, barrier 112 ± 2 kJ/mol, energy change -148 ± 2 kJ/mol
* C/N=C(/C)C(N)=P.O, barrier 173 ± 3 kJ/mol, energy change -121 ± 2 kJ/mol
* C/C(=C(\[NH3+])[PH-])N(C)O, barrier 225 ± 2 kJ/mol, energy change 181 ± 2 kJ/mol
* CN1O[C@]1(C)[C@@H](N)P, barrier 303 ± 2 kJ/mol, energy change 32 ± 2 kJ/mol

O=CCCCc1ccc(F)cc1
* FC1=C[C@H]2OC=CCC[C@@H]2C=C1, barrier 273 ± 4 kJ/mol, energy change 149 ± 4 kJ/mol
* FC1=C[C@H]2O[C@@H]3CCCC2=C[C@H]13, barrier 275 ± 4 kJ/mol, energy change 225 ± 4 kJ/mol